Calculated relative energies of isomers, kcal/mol (electronic energies, gas phase; best shapes found; ±0.7 kcal/mol)

isomer,energy
NC(=O)NC(F)(F)F,0.0
N/C(O)=N\C(F)(F)F,8.3
N=C(O)NC(F)(F)F,15.1
[NH3+]/C([O-])=N/C(F)(F)F,28.5

isomer,energy
Cc1ccc(NC(N)=O)cc1,0.0
Cc1ccc(/N=C(\N)O)cc1,11.7
CC1=CC/C(=N/C(N)=O)C=C1,28.1
CC1=C[C@H]2NC(=O)N[C@@H]2C=C1,28.8

isomer,energy
CONC(=O)NCC#N,0.0
CO/N=C(/O)NCC#N,10.6
CO/N=C(\[O-])[NH2+]CC#N,33.9

isomer,energy
CCC/C=N/C(=O)NCN,0.0
NCNC(=O)NC1CCC1,5.8
NCN/C(O)=N\C1CCC1,23.3
NC[NH2+]/C([O-])=N/C1CCC1,38.0
OC1(NC2CCC2)NCN1,43.6